Calculated reactions, lowest barriers found (gas phase, electronic energies; products apart)

reaction, barrier, reaction energy (kcal/mol)
[N-]=[N+]=NC(=O)CC=O>>O=CCc1nnno1  19 ± 1  14 ± 1
[N-]=[N+]=NC(=O)CC=O>>N#N.O=C=NCC=O  28 ± 1  -55 ± 1
[N-]=[N+]=NC(=O)CC=O>>O=C=CC=O.[N-]=[N+]=N  58 ± 1  26 ± 1
[N-]=[N+]=NC(=O)CC=O>>[N-]=[N+]=N/C(O)=C/C=O  63 ± 1  1 ± 1
[N-]=[N+]=NC(=O)CC=O>>O=C=N/N=N\CC=O  71 ± 1  18 ± 1
[N-]=[N+]=NC(=O)Cc1ccc(C(F)(F)F)cc1>>FC(F)(F)c1ccc(Cc2nnno2)cc1  18 ± 1  14 ± 1
[N-]=[N+]=NC(=O)Cc1ccc(C(F)(F)F)cc1>>N#N.O=C=NCc1ccc(C(F)(F)F)cc1  27 ± 1  -52 ± 1
[N-]=[N+]=NC(=O)Cc1ccc(C(F)(F)F)cc1>>O=C=Cc1ccc(C(F)(F)F)cc1.[N-]=[N+]=N  60 ± 1  31 ± 1
[N-]=[N+]=NC(=O)Cc1ccc(C(F)(F)F)cc1>>[N-]=[N+]=N[C@@H]1C=C2C=CC(C(F)(F)F)=C[C@@H]2O1  87 ± 1  44 ± 1
CP(C)CC(=O)N=[N+]=[N-]>>CP(C)Cc1nnno1  19 ± 1  13 ± 1
CP(C)CC(=O)N=[N+]=[N-]>>CP(C)CN=C=O.N#N  28 ± 1  -50 ± 1
CP(C)CC(=O)N=[N+]=[N-]>>CP1(C)=NN=NC(=O)C1  35 ± 1  15 ± 1
CP(C)CC(=O)N=[N+]=[N-]>>C=C(O)N=[N+]=[N-].C=PC  55 ± 1  52 ± 1
CP(C)CC(=O)N=[N+]=[N-]>>C/N=N\N1C(=O)CP1C  91 ± 2  6 ± 1
N#CCC(=O)N=[N+]=[N-]>>N#CCN=C=O.N#N  29 ± 1  -51 ± 1
N#CCC(=O)N=[N+]=[N-]>>N#CC=C=O.[N-]=[N+]=N  64 ± 1  31 ± 1
[N-]=[N+]=NC(=O)CCO>>OCCc1nnno1  20 ± 1  14 ± 1
[N-]=[N+]=NC(=O)CCO>>N#N.O=C=NCCO  27 ± 1  -54 ± 1
[N-]=[N+]=NC(=O)CCO>>C=CC(=O)N=[N+]=[N-].O  59 ± 1  11 ± 1
[N-]=[N+]=NC(=O)CCO>>O=C=CCO.[N-]=[N+]=N  62 ± 1  34 ± 1
[N-]=[N+]=NC(=O)CCF>>FCCc1nnno1  19 ± 1  13 ± 1
[N-]=[N+]=NC(=O)CCF>>N#N.O=C=NCCF  28 ± 1  -53 ± 1
[N-]=[N+]=NC(=O)CCF>>C=CC(=O)N=[N+]=[N-].F  59 ± 1  12 ± 1
[N-]=[N+]=NC(=O)CCF>>O=C=CCF.[N-]=[N+]=N  63 ± 1  34 ± 1